Computed reactions and barriers (gas phase, electronic energies; products apart; closed-shell steps only; machine-learned potential)

CO/[C:1](C)=N\[CH2:2][CH:3](C)[CH3:4] → CO[CH:1](C)N=[CH2:2].C[CH:3]=[CH2:4] (loss of propene): broken C2–C3, C4–H5; formed C1–H5; Ea = 275 ± 3 kJ/mol   ΔE 144 ± 3 kJ/mol

C/C(=N/[CH2:3]C(C)C)[O:1][CH3:2] → CC(/N=[CH:3]/C(C)C)=[O:1].[CH4:2] (loss of methane): broken O1–C2, C3–H4; formed C2–H4; Ea = 281 ± 3 kJ/mol   ΔE -19 ± 3 kJ/mol

CC(C)C/N=[C:1](/C)[O:2][CH3:3] → CC(C)C/N=[CH:1]/C.[O:2]=[CH2:3] (loss of formaldehyde): broken C1–O2, C3–H4; formed C1–H4; Ea = 330 ± 3 kJ/mol   ΔE 80 ± 3 kJ/mol

C/N=C(/C[CH:1]1[CH2:2][CH2:3][CH2:4]1)OC → C/N=C(/C[CH:1]=[CH2:4])OC.[CH2:2]=[CH2:3] (retro-[2+2] cycloaddition): broken C1–C2, C3–C4; Ea = 286 ± 9 kJ/mol   ΔE 97 ± 3 kJ/mol

C/N=C(/C[CH:1]1C[CH2:2][CH2:3]1)OC → C/N=C(/C[C:1](C[CH3:2])=[CH2:3])OC (rearrangement): broken C1–H4, C2–C3; formed C2–H4; Ea = 336 ± 9 kJ/mol   ΔE -24 ± 3 kJ/mol

CO/C([CH2:1]OC)=[N:2]\COC(C)=O → CO/C(=[CH:1]\OC)[NH:2]COC(C)=O ([1,3] hydrogen shift): broken C1–H3; formed N2–H3; Ea = 270 ± 4 kJ/mol   ΔE 54 ± 4 kJ/mol

COC/C(=N/[CH2:3]OC(C)=O)[O:1][CH3:2] → COCC(/N=[CH:3]/OC(C)=O)=[O:1].[CH4:2] (loss of methane): broken O1–C2, C3–H4; formed C2–H4; Ea = 289 ± 4 kJ/mol   ΔE -2 ± 4 kJ/mol

CO/C([CH2:1]OC)=[N:2]\COC(C)=O → CO/C(=[CH:1]/OC)[NH:2]COC(C)=O (rearrangement): broken C1–H3; formed N2–H3; Ea = 347 ± 4 kJ/mol   ΔE 21 ± 4 kJ/mol

c1ccc([CH2:3]/N=C(/CC2CC2)[O:1][CH3:2])cc1 → [CH4:2].c1ccc(/[CH:3]=N/C(CC2CC2)=[O:1])cc1 (loss of methane): broken O1–C2, C3–H4; formed C2–H4; Ea = 274 ± 4 kJ/mol   ΔE -35 ± 4 kJ/mol

CO/C(COC(F)(F)F)=N/CS([CH3:1])=[O:2] → CO/C(COC(F)(F)F)=N/C[S+]([CH2-:1])[OH:2] ([1,3] hydrogen shift): broken C1–H3; formed O2–H3; Ea = 217 ± 4 kJ/mol   ΔE 127 ± 4 kJ/mol

CS(=O)C/[N:3]=C(\COC(F)(F)F)[O:1][CH3:2] → CS(=O)C[N:3](C(COC(F)(F)F)=[O:1])[CH3:2] ([1,3] shift of a group): broken O1–C2; formed C2–N3; Ea = 233 ± 4 kJ/mol   ΔE -62 ± 4 kJ/mol

COCC/[N:2]=C(\OC)[CH2:1]OC → COCC[NH:2]/C(OC)=[CH:1]/OC ([1,3] hydrogen shift): broken C1–H3; formed N2–H3; Ea = 257 ± 3 kJ/mol   ΔE 38 ± 3 kJ/mol

COC/C(=N/[CH2:3]COC)[O:1][CH3:2] → COCC(/N=[CH:3]/COC)=[O:1].[CH4:2] (loss of methane): broken O1–C2, C3–H4; formed C2–H4; Ea = 291 ± 3 kJ/mol   ΔE -6 ± 3 kJ/mol

COC/C(=N/C[CH2:1][O:2][CH3:3])OC → COC/C(=N/C[CH3:1])OC.[O:2]=[CH2:3] (loss of formaldehyde): broken C1–O2, C3–H4; formed C1–H4; Ea = 368 ± 9 kJ/mol   ΔE 29 ± 3 kJ/mol

COC/C(=N/C[CH2:1][O:2][CH3:3])OC → COC/C(=N/C[CH:1]=[O:2])OC.[CH4:3] (loss of methane): broken C1–H4, O2–C3; formed C3–H4; Ea = 374 ± 9 kJ/mol   ΔE -5 ± 3 kJ/mol

C[Si](C)(C)[CH2:3]/N=C(/CC(=O)O)[O:1][CH3:2] → C[Si](C)(C)/[CH:3]=N\C(CC(=O)O)=[O:1].[CH4:2] (loss of methane): broken O1–C2, C3–H4; formed C2–H4; Ea = 265 ± 4 kJ/mol   ΔE -2 ± 4 kJ/mol

C[Si](C)(C)C/N=[C:2](/[CH2:1]C(=O)O)[O:3]C → C[OH:3].C[Si](C)(C)CN=[C:2]=[CH:1]C(=O)O (loss of methanol): broken C1–H4, C2–O3; formed O3–H4; Ea = 266 ± 4 kJ/mol   ΔE 110 ± 4 kJ/mol

CO/[C:1](Cc1ccc(F)cc1)=N/[CH2:2][CH:3]1C[CH2:4]1 → C1[CH:3]=[CH:4]1.CO[CH:1](Cc1ccc(F)cc1)N=[CH2:2] (fragmentation): broken C2–C3, C4–H5; formed C1–H5; Ea = 355 ± 5 kJ/mol   ΔE 271 ± 5 kJ/mol